Calculated reaction path (electronic energies, gas phase; ±0.5 kcal/mol)

O=CC(F)Br → F[C@H]1O[C@@H]1Br

Start (Å)
O 0.723 -1.339 -1.100
C 0.368 -0.848 -0.062
C -0.103 0.587 0.030
F 0.408 1.166 1.146
Br -2.033 0.527 0.165
H 0.351 -1.396 0.893
H 0.150 1.167 -0.851

Saddle point (Å), 53 kcal/mol above the start
O 0.602 -1.051 -0.980
C -0.028 -0.720 0.071
C 0.329 0.668 0.078
F 1.098 1.184 0.974
Br -2.183 -0.150 -0.076
H -0.123 -1.338 0.958
H 0.168 1.267 -0.805

Product (Å), 15 kcal/mol from the start
O 0.563 -0.683 -0.777
C -0.408 -0.545 0.248
C 0.484 0.539 -0.106
F 1.529 0.815 0.694
Br -2.234 -0.527 -0.290
H -0.246 -1.136 1.137
H 0.176 1.398 -0.684

Changing bonds at start, saddle and product (Å; atoms numbered as listed): C3-Br5 1.93, 2.65, 2.93; O1-C3 2.38, 2.04, 1.40; C2-Br5 2.78, 2.23, 1.90


C=C=C=C(C)N=C=CC → C=C=C1C(C)=N/C1=C\C (ring closure (ring of 4))

Start (Å)
C -2.607 2.265 -1.108
C -1.865 1.173 -1.049
C -1.163 0.124 -0.989
C -0.393 -0.956 -0.971
C -0.850 -2.324 -1.356
N 0.990 -0.878 -0.640
C 1.409 -0.102 0.216
C 1.939 0.675 1.126
C 2.164 0.252 2.551
H -2.195 3.230 -0.848
H -3.641 2.216 -1.419
H -0.271 -2.677 -2.209
H -0.677 -3.021 -0.535
H -1.905 -2.321 -1.609
H 2.220 1.673 0.815
H 1.857 -0.780 2.702
H 1.596 0.880 3.237
H 3.217 0.337 2.815

Saddle point (Å), 28 kcal/mol above the start
C -2.144 2.269 -1.363
C -1.519 1.143 -1.072
C -0.849 0.120 -0.704
C -0.183 -1.077 -0.918
C -0.698 -2.364 -1.450
N 1.090 -0.919 -0.465
C 0.942 0.120 0.316
C 1.191 0.797 1.417
C 1.972 0.230 2.578
H -1.594 3.146 -1.673
H -3.222 2.333 -1.310
H 0.038 -2.778 -2.136
H -0.842 -3.086 -0.645
H -1.642 -2.223 -1.969
H 0.776 1.792 1.486
H 1.463 -0.631 3.010
H 2.080 0.982 3.356
H 2.967 -0.087 2.271

Product (Å), -12 kcal/mol from the start
C -2.283 1.961 -1.361
C -1.426 1.096 -0.886
C -0.570 0.225 -0.424
C -0.167 -1.171 -0.713
C -0.594 -2.187 -1.703
N 0.745 -1.261 0.222
C 0.478 0.101 0.634
C 1.025 0.844 1.589
C 2.122 0.347 2.488
H -2.005 2.640 -2.156
H -3.289 2.021 -0.969
H 0.234 -2.431 -2.367
H -0.897 -3.100 -1.195
H -1.425 -1.817 -2.299
H 0.655 1.853 1.710
H 1.804 -0.528 3.052
H 2.421 1.116 3.195
H 2.998 0.057 1.910

Bond lengths, start to saddle to product (Å; atoms in order): C3-C7 2.85, 2.06, 1.49